Calculated start, saddle point and product (gas phase, electronic energies; ±0.8 kcal/mol)

COC1C=C(F)C(=S)C(=O)O1 → CO/C=C\C(F)=C=S.O=C=O (retro-[4+2] cycloaddition)

Reactant (Å):
C 2.00 0.67 -1.44
O 0.63 0.83 -1.06
C 0.03 -0.36 -0.67
C -1.43 -0.11 -0.56
C -1.99 0.05 0.63
F -3.29 0.31 0.74
C -1.24 -0.03 1.87
S -1.87 0.34 3.32
C 0.20 -0.50 1.75
O 0.91 -0.64 2.70
O 0.63 -0.86 0.52
H 2.34 1.64 -1.77
H 2.59 0.32 -0.60
H 2.08 -0.05 -2.26
H 0.24 -1.15 -1.41
H -2.00 0.00 -1.47

Transition state (Å), 47.5 kcal/mol above it:
C 1.83 1.08 -0.88
O 0.40 1.01 -0.69
C -0.20 -0.00 -1.25
C -1.48 -0.37 -0.86
C -1.85 -0.16 0.45
F -3.05 -0.57 0.81
C -0.96 0.16 1.51
S -1.00 1.33 2.60
C 0.30 -1.11 1.63
O 0.39 -1.43 2.79
O 0.80 -1.36 0.54
H 2.10 2.11 -0.66
H 2.29 0.39 -0.19
H 2.08 0.83 -1.91
H 0.29 -0.47 -2.09
H -2.08 -0.98 -1.50

Product (Å), at 7.1 kcal/mol:
C 1.82 0.95 -1.15
O 0.48 0.92 -0.69
C -0.31 0.03 -1.33
C -1.45 -0.40 -0.78
C -1.92 -0.03 0.54
F -3.02 -0.69 0.95
C -1.40 0.86 1.38
S -0.84 1.86 2.42
C 0.68 -1.52 2.13
O -0.10 -1.80 2.94
O 1.47 -1.26 1.32
H 2.31 1.76 -0.62
H 2.32 0.01 -0.93
H 1.86 1.15 -2.22
H 0.01 -0.30 -2.31
H -2.09 -1.07 -1.33

Changing bonds at start, saddle and product (Å; atoms numbered as listed): C3–O11 1.43, 2.46, 3.44; C7–C9 1.52, 1.80, 3.25